Isomers by computed energy, eV (electronic energies, gas phase; best shapes found; ±0.03 eV)

isomer,energy
C[C@H]1CC[C@@](N)(F)C1=O,0.00
CC1=C(O)C(N)(F)CC1,0.34
C[C@H]1CC[C@]2(F)N[C@]12O,1.12
CC([C]O)CCC(=N)F,2.86

isomer,energy
COCC(=[NH2+])CCCO,0.00
COC/[NH+]=C/CCCO,0.61
COC/C([NH3+])=C\CCO,0.88